Lowest calculated barriers found (gas phase, electronic energies; products in contact; ±0.4 kcal/mol)

{
 "reactant": "CC(C)(C)CC=[NH2+]",
 "reactions_kcal_mol": [
  {
   "product": "C=C(C)C.C=C[NH3+]",
   "barrier": 41.3,
   "reaction_energy": 26.7
  },
  {
   "product": "C[C+](C)CC(C)N",
   "barrier": 58.0,
   "reaction_energy": 26.3,
   "type": "[1,3] shift of a group"
  },
  {
   "product": "CC1(C)CC([NH3+])C1",
   "barrier": 71.4,
   "reaction_energy": 7.5
  },
  {
   "product": "C#[NH+].CC(C)(C)C",
   "barrier": 87.0,
   "reaction_energy": 52.8
  },
  {
   "product": "CC(C)(C)CC#[NH+].[H][H]",
   "barrier": 97.5,
   "reaction_energy": 42.6,
   "type": "loss of hydrogen"
  }
 ]
}

{
 "reactant": "[NH2+]=CCCO",
 "reactions_kcal_mol": [
  {
   "product": "C=C[NH3+].C=O",
   "barrier": 42.9,
   "reaction_energy": 21.4,
   "type": "loss of formaldehyde"
  },
  {
   "product": "C=CC=[NH2+].O",
   "barrier": 45.8,
   "reaction_energy": 7.6,
   "type": "loss of water"
  },
  {
   "product": "NCCC=[OH+]",
   "barrier": 47.0,
   "reaction_energy": 28.3,
   "type": "[1,3] hydrogen shift"
  },
  {
   "product": "[NH3+]C1CCO1",
   "barrier": 49.4,
   "reaction_energy": 20.4
  },
  {
   "product": "N=CCC[OH2+]",
   "barrier": 54.6,
   "reaction_energy": 43.3,
   "type": "[1,5] hydrogen shift"
  },
  {
   "product": "C=C[NH2+]CO",
   "barrier": 56.5,
   "reaction_energy": 18.1,
   "type": "[1,3] shift of a group"
  },
  {
   "product": "C=O.CC=[NH2+]",
   "barrier": 59.3,
   "reaction_energy": 13.6,
   "type": "loss of formaldehyde"
  },
  {
   "product": "C1=[NH+]CC1.O",
   "barrier": 68.6,
   "reaction_energy": 12.6,
   "type": "loss of water"
  },
  {
   "product": "[H][H].[NH2+]=CCC=O",
   "barrier": 95.5,
   "reaction_energy": 31.4,
   "type": "loss of hydrogen"
  }
 ]
}

{
 "reactant": "CS(=O)(=O)CC(=[NH2+])CCl",
 "reactions_kcal_mol": [
  {
   "product": "CS(=O)(O)=CC(=[NH2+])CCl",
   "barrier": 42.8,
   "reaction_energy": 10.6,
   "type": "[1,3] hydrogen shift"
  },
  {
   "product": "C=S1(=O)CC([NH3+])(CCl)O1",
   "barrier": 59.2,
   "reaction_energy": 54.9
  },
  {
   "product": "C=S(=O)(O)CC(=[NH2+])CCl",
   "barrier": 65.1,
   "reaction_energy": 41.6,
   "type": "[1,3] hydrogen shift"
  }
 ]
}